Computed barriers for different R in [R]CSSCC(N)=O (electronic energies, gas phase; products apart; closed-shell steps only; lowest routes found; ±3 kJ/mol)

R = fluoro: NC(=O)CSSCF → FC=S.NC(=O)CS

| R | barrier relative to R = H (kJ/mol) | reaction energy (kJ/mol) |
|---|---|---|
| carboxy | -32 | 136 |
| silyl | -25 | 133 |
| dimethylphosphino | -16 | 111 |
| H | 0 | 136 |
| fluoro | 12 | 96 |
| allyl | 13 | 121 |
(R = H: 301 kJ/mol)